Addition, calculated (electronic energies, gas phase; relative to separate molecules; closed-shell steps only; from a machine-learned potential)

(barrier; kcal/mol)
C1=CCC=C1.CC(=O)C=O>>C[C@](O)(C=O)[C@@H]1C=C=CC1  82.8 ± 0.5
C=COC.CC(C)=O>>C=C(C)OC(C)OC  37.2 ± 0.3
C=CC(=S)C=C.CC1=CSC1O>>C=C/C(S)=C/CC1(O)SC=C1C  39.5 ± 0.8
C1=CCC=C1.NCC=O>>NCC(O)C1C=CC=C1  28.1 ± 0.6
O=CCCO.c1ccncc1>>O=CCCOC1C=NC=CC1  73.5 ± 0.8
C=CO.NCC=O>>NCC(O)CC=O  12.2 ± 0.5